Calculated reaction energies (gas phase, electronic energies; reactants and products apart)

Reactions of COCO[SiH](C)C
  C=O.CO[SiH](C)C   ΔE 16 ± 1 kcal/mol  (loss of formaldehyde)
  COC=O.C[SiH2]C   ΔE 28 ± 1 kcal/mol
  C[Si]1(C)COCO1.[H][H]   ΔE 15 ± 1 kcal/mol  (loss of hydrogen)
  C.C[SiH]1COCO1   ΔE 11 ± 1 kcal/mol  (loss of methane)
  COC1O[Si]1(C)C.[H][H]   ΔE 47 ± 1 kcal/mol  (loss of hydrogen)

Reactions of C=C[C@]1(O)C(=C)[C@]1(C)CO
  C=C(/C(C)=C\O)/C(O)=C\C   ΔE -28 ± 1 kcal/mol
  C#CC(C)(CO)/C(O)=C\C   ΔE -6 ± 1 kcal/mol
  C=CC1(O)C(C)=C1C.C=O   ΔE 22 ± 1 kcal/mol  (loss of formaldehyde)
  C=C1[C@](C)(CO)[C@@]12O[C@H]2C   ΔE 15 ± 1 kcal/mol

Reactions of B/C=C/C(C)S.OCC(Cl)=C=S
  C[C@H](S)/C=C/BC(=S)[C@H](Cl)CO   ΔE -42 ± 1 kcal/mol  (addition)

Reactions of C=NC#CPC.O=C=C1CNC1
  CPC1=C=NCC2(CNC2)C1=O   ΔE -42 ± 1 kcal/mol  ([4+2] cycloaddition)
  C[PH]#CC#[N+]CC([O-])=C1CNC1   ΔE 9 ± 2 kcal/mol  (addition)
  C=NC(=C=PC)C(=O)C1CNC1   ΔE -39 ± 1 kcal/mol  (addition)
  C=NC(=C=PC)C(O)=C1CNC1   ΔE -30 ± 1 kcal/mol  (addition)
  CPC1=C=NCC(=C=O)CNC1   ΔE -57 ± 1 kcal/mol